Calculated reaction energies (gas phase, no zero-point energy; relative to separate molecules; machine-learned potential, ±0.04 eV)

C=CSCCF.N#C[C@@H]1C[C@@H]1O
  C[C@@H](O[C@H]1C[C@H]1C#N)SCCF   energy change -0.84 eV